Lowest calculated barriers found (gas phase, no zero-point energy; products apart, ions in contact)

# CC[N+](C)(C)CNC(C)=O
- C=NC(C)=O.CC[NH+](C)C: barrier 46.1 ± 0.7 kcal/mol, ΔE = 20.4 ± 0.7 kcal/mol
- CCO/C(C)=[NH+]\CN(C)C: barrier 62.0 ± 0.7 kcal/mol, ΔE = 18.2 ± 0.7 kcal/mol
- C=[N+](C)CC.CNC(C)=O: barrier 72.1 ± 0.7 kcal/mol, ΔE = 6.4 ± 0.7 kcal/mol
- C=C(O)NC[N+](C)(C)CC: barrier 73.5 ± 0.8 kcal/mol, ΔE = 23.4 ± 0.7 kcal/mol
- CC1=[NH+]CO1.CCN(C)C: barrier 74.5 ± 0.8 kcal/mol, ΔE = 55.6 ± 0.7 kcal/mol
- C.CC[N+](C)(C)CN=C=O: barrier 85.5 ± 0.7 kcal/mol, ΔE = 22.4 ± 0.7 kcal/mol


# CCCC(Cl)C(C)C
- CC/C=C/C(C)C.Cl: barrier 54.0 ± 0.6 kcal/mol, ΔE = 19.6 ± 0.6 kcal/mol
- CC(C)C1CCC1.Cl: barrier 82.6 ± 0.6 kcal/mol, ΔE = 24.1 ± 0.6 kcal/mol
- C=C.CC(C)C(C)Cl: barrier 94.0 ± 2.1 kcal/mol, ΔE = 25.6 ± 0.6 kcal/mol